Calculated start, saddle point and product (gas phase, electronic energies; ±0.6 kcal/mol)

N#CCCO.O=[N+]=O → N#[O+].[O-][N+]#CCCO (substitution at oxygen)

Reactant (Å):
C 0.7 0.3 -0.2
N 1.0 1.1 0.6
C 0.4 -0.7 -1.2
C -0.7 -1.6 -0.7
O -1.8 -0.7 -0.4
H 1.3 -1.3 -1.4
H 0.1 -0.2 -2.1
H -0.9 -2.3 -1.5
H -0.4 -2.1 0.2
H -2.6 -1.3 -0.2
O -0.2 3.0 2.2
N 0.9 3.0 2.2
O 2.1 3.0 2.3

Transition state (Å), 39 kcal/mol above it:
C 0.6 0.4 -0.2
N 0.9 1.2 0.6
C 0.3 -0.6 -1.1
C -0.8 -1.5 -0.6
O -1.8 -0.6 -0.2
H 1.3 -1.2 -1.3
H 0.0 -0.1 -2.1
H -1.1 -2.2 -1.4
H -0.4 -2.1 0.2
H -2.6 -1.1 0.0
O 0.2 2.3 1.6
N 1.1 3.0 2.2
O 2.2 2.8 2.1

Product (Å), at 9 kcal/mol:
C 0.3 0.6 0.0
N 0.1 1.5 0.8
C 0.4 -0.5 -0.9
C -0.7 -1.5 -0.6
O -1.9 -0.8 -0.5
H 1.4 -0.9 -0.9
H 0.2 -0.0 -1.9
H -0.7 -2.3 -1.4
H -0.4 -2.0 0.3
H -2.6 -1.4 -0.3
O -0.1 2.4 1.6
N 1.7 2.9 2.1
O 2.4 2.3 1.6

Bond lengths, start to saddle to product (Å; atoms in order): O11–N12 1.12, 1.29, 1.87; N2–O11 2.71, 1.59, 1.25


C=CC(O)(CN)ON → C=CC(=O)CN.NO

Reactant (Å):
C -1.8 -0.8 1.7
C -0.8 -1.0 0.9
C -0.4 0.1 -0.1
O -1.3 1.1 -0.2
C 1.0 0.7 0.4
N 1.6 1.5 -0.7
O -0.2 -0.5 -1.4
N 0.9 -1.4 -1.4
H -2.3 0.1 1.8
H -2.1 -1.6 2.4
H -0.3 -1.9 0.8
H -2.1 0.8 -0.6
H 1.6 -0.1 0.7
H 0.7 1.3 1.3
H 2.4 2.0 -0.4
H 0.9 2.1 -1.1
H 1.6 -0.8 -1.8
H 0.6 -2.0 -2.1

Transition state (Å), 40 kcal/mol above it:
C -2.1 -0.8 1.8
C -0.9 -0.9 1.3
C -0.4 0.1 0.3
O -1.2 1.0 -0.2
C 1.1 0.5 0.5
N 1.5 1.4 -0.6
O -0.4 -0.7 -1.2
N 0.8 -1.1 -1.9
H -2.7 0.0 1.4
H -2.5 -1.5 2.5
H -0.2 -1.7 1.6
H -0.9 0.3 -1.3
H 1.7 -0.4 0.4
H 1.2 0.9 1.5
H 2.4 1.8 -0.4
H 0.8 2.2 -0.6
H 1.2 -0.2 -2.1
H 0.5 -1.5 -2.7

Product (Å), at 4 kcal/mol:
C -2.2 -0.6 2.0
C -0.9 -0.6 1.6
C -0.4 0.4 0.7
O -1.2 1.2 0.1
C 1.1 0.5 0.5
N 1.4 1.4 -0.6
O -0.3 -1.2 -1.7
N 1.0 -1.2 -2.3
H -2.9 0.1 1.6
H -2.6 -1.3 2.7
H -0.2 -1.3 2.0
H -0.8 -0.4 -1.9
H 1.4 -0.5 0.3
H 1.5 0.8 1.5
H 2.3 1.8 -0.5
H 0.7 2.1 -0.6
H 1.3 -0.2 -2.1
H 0.9 -1.3 -3.3

Changing bonds at start, saddle and product (Å; atoms numbered as listed): C3–O7 1.43, 1.73, 2.90; O4–H12 0.96, 1.30, 2.67; O7–H12 2.33, 1.18, 0.96